Lowest calculated barriers found (electronic energies, gas phase; products apart; closed-shell steps only)

# CCN([O-])N(C)[NH+]=O

| product | barrier (kJ/mol) | reaction energy (kJ/mol) |
|---|---|---|
| C/N=[NH+]\[O-].CCN=O | 9 ± 9 | -89 ± 9 |

---

# CC(=O)c1ccc(C(F)F)s1

| product | barrier (kJ/mol) | reaction energy (kJ/mol) |
|---|---|---|
| C=C(O)c1ccc(C(F)F)s1 | 286 ± 3 | 54 ± 3 |
| C=C=O.FC(F)c1cccs1 | 357 ± 3 | 131 ± 3 |
| CC(=O)C#CCC(=S)C(F)F | 374 ± 3 | 239 ± 3 |
| CC(=O)C(=S)C1C=C1C(F)F | 429 ± 9 | 296 ± 3 |
| CC(=O)C=C=CC(=S)C(F)F | 465 ± 3 | 205 ± 3 |

---

# CC(=O)Nc1ccc(O)s1

| product | barrier (kJ/mol) | reaction energy (kJ/mol) |
|---|---|---|
| CC(=O)NC(=S)/C=C\C=O | 277 ± 3 | 62 ± 3 |
| C=C(O)Nc1ccc(O)s1 | 286 ± 3 | 107 ± 3 |
| CC(=O)N/C(S)=C/C=C=O | 299 ± 3 | 86 ± 3 |
| CC1=[NH+]/C(=C\C=C(\O)[S-])O1 | 315 ± 3 | 246 ± 3 |
| C.O=C=Nc1ccc(O)s1 | 353 ± 3 | 67 ± 3 |

---

# O=C(O)Cc1ccc(-c2ccco2)s1

| product | barrier (kJ/mol) | reaction energy (kJ/mol) |
|---|---|---|
| Cc1ccc(-c2ccco2)s1.O=C=O | 311 ± 4 | -31 ± 4 |
| O.O=C=Cc1ccc(-c2ccco2)s1 | 318 ± 4 | 145 ± 4 |